Isomers, calculated energies in kcal/mol (gas phase, electronic energies; best shapes found; from a machine-learned potential)

isomer,energy
CCC1=N[C@H](O)O[C@H]1S,0.0
CCC(=N)C(S)OC=O,0.6 ± 0.6
CC/C(N)=C(/S)OC=O,0.8 ± 0.6
CCC(=[NH2+])C([S-])OC=O,15.7 ± 0.6

isomer,energy
CCC(C)(C)C[Si](C)(C)O,0.0
CC(C)CC[Si](C)(C)CO,40.6 ± 0.7
CCC(C)(C)[Si](C)(C)CO,43.8 ± 0.7

isomer,energy
O=CC1CCCOC1,0.0
O=CCC1CCCO1,1.6 ± 0.3
CCCC(C=O)C=O,2.5 ± 0.3
C=C(C=O)CCCO,7.8 ± 0.3
O/C=C1\CCCOC1,7.9 ± 0.3
O/C=C1/CCCOC1,8.8 ± 0.3
C=CCC(C=O)CO,11.5 ± 0.3
C=CCOC/C=C\O,27.6 ± 0.3

isomer,energy
C=NC(NC)C(C)C,0.0
C=NC(C)(C)CNC,2.8 ± 0.6
C=C(C)C(NC)NC,4.2 ± 0.6
CNC1N(C)C1(C)C,13.0 ± 0.6

isomer,energy
CC1=CC(N)(F)CC1,0.0
CC#CC(N)(F)CC,31.1 ± 0.6
C[C@H]1CC[C@@]2(F)[NH2+][C-]12,68.7 ± 0.6

isomer,energy
CC(=N)CNC=O,0.0
C/N=C(/C)OC=N,20.7 ± 0.5
C/N=C(\C)OC=N,21.1 ± 0.5
C=C(CN)OC=N,29.4 ± 0.5
CC1(OC=N)CN1,35.3 ± 0.5